Isomers by computed energy, kcal/mol (electronic energies, gas phase; best shapes found; ±0.6 kcal/mol)

FC(F)CC1=CCCC1  0
FC(F)[C@H]1[C@@H]2CCC[C@@H]21  7
FC(F)=CC1CCCC1  9
F/C=C/[C@@H]1CCC[C@@H]1F  10